Calculated relative energies of isomers, kcal/mol (electronic energies, gas phase; best shapes found; ±0.6 kcal/mol)

C=C1CCON1CC  0.0
C=CC(=C)N(O)CC  8.9
CCN(O)C1=CCC1  16.3

CC(=O)C(N)(F)CF  0.0
CC(O)(F)/C(N)=C/F  5.0
C=C(F)C(N)(O)CF  15.5
C[C@]1(F)O[C@@]1(N)CF  17.1

N=C1CCC(=O)COC1CO  0.0
N[C@]12C[C@H]1C(=O)CO[C@@H]2CO  10.6
N=C1CC1C(=O)COCCO  42.6

C/C(S)=C(\P)C=O  0.0
CC(=S)C(P)C=O  1.4
CC(=S)C(=P)CO  8.9
CC(=S)C1(P)CO1  24.4
C=C(S)C1(P)CO1  29.3